Computed activation energies (gas phase, no zero-point energy; relative to separate molecules; closed-shell steps only; from a machine-learned potential)

**C1=COC=CN=1.O[C@]1(Br)[C@@H]2CN21**

| product | barrier (kcal/mol) |
|---|---|
| BrC1C=NC=CO1.O=C1C2CN12 | -1.8 ± 0.8 |
| O[C@]1(Br)C2=NC=CO[C@@H]2[C@H]2CN21 | 31.2 ± 0.8 |
| BrC1COC=C=N1.O=C1C2CN12 | 49.7 ± 2.2 |

* * *

**CC(CN)N1CCCN1**

| product | barrier (kcal/mol) |
|---|---|
| C=C(C)N1CCCN1.N | 74.2 ± 0.6 |
| C1CNNC1.C=CCN | 75.0 ± 0.6 |
| C=N.CCN1CCCN1 | 103.8 ± 0.6 |

* * *

**CCO[C@]1(C)C[C@H](C)OCO1**

| product | barrier (kcal/mol) |
|---|---|
| C=C1CC(C)OCO1.CCO | 68.5 ± 0.5 |
| C=CC.C=O.CCOC(C)=O | 76.3 ± 0.5 |
| C=C(OCC)OCOC(C)C | 113.8 ± 0.5 |

* * *

**CN(O)Br**

| product | barrier (kcal/mol) |
|---|---|
| Br.CN=O | 33.4 ± 2.0 |
| C=NBr.O | 61.4 ± 0.3 |

* * *

**C=CC(C)C1=CC(=C)OCC1**

| product | barrier (kcal/mol) |
|---|---|
| C[C@H]1[C@@H]2CCC3=C[C@]12CCO3 | 55.6 ± 0.5 |
| C[C@H]1[C@H]2CCC3=C[C@@]12CCO3 | 56.9 ± 0.5 |
| C=C1OCC=C2[C@H]1CC[C@@H]2C | 66.6 ± 2.0 |
| C=C=CC(=C)C(C)C=C.C=O | 69.9 ± 0.5 |

* * *

**CC1=CC(=O)S1.CO/N=C/CBr**

| product | barrier (kcal/mol) |
|---|---|
| CON(/C=C/Br)C1(C)CC(=O)S1 | 38.3 ± 0.9 |
| CON(/C=C/Br)C1(O)C=C(C)S1 | 44.6 ± 0.8 |
| CO/N=C(/CBr)C1(C)C=C(O)S1 | 85.4 ± 2.2 |

* * *

**C=NC(N)(C=O)CN(O)SN**

| product | barrier (kcal/mol) |
|---|---|
| C#N.NSN(O)C/C(N)=C/O | 50.7 ± 0.9 |
| C=NC(N)(C=O)/C=N/SN.O | 54.5 ± 2.1 |

* * *

**C=C1C=NC(=C=N)NC1O**

| product | barrier (kcal/mol) |
|---|---|
| C=C(C=O)/C=N\C(=N)C=N | 41.9 ± 0.7 |
| C=C(C=O)/C=N\C(N)=C=N | 45.1 ± 0.7 |
| C=c1cnc(=C=N)nc1.O | 49.5 ± 0.7 |
| N=C1C/C(=C\O)C=NC1=N | 51.0 ± 0.7 |
| C=C1CN=C2NC1OC2=N | 87.2 ± 0.7 |

* * *

**C=C1C(=O)C1O.NC1=CCC1Br**

| product | barrier (kcal/mol) |
|---|---|
| NC1=C(Br)C[C@H]1C[C@@H]1C(=O)[C@@H]1O | 15.0 ± 0.8 |

* * *

**CSc1cc[nH]c(=O)c1**

| product | barrier (kcal/mol) |
|---|---|
| CSc1ccnc(O)c1 | 37.7 ± 0.6 |

* * *

**CC[C@](C)(O)O[C@@H](C)F**

| product | barrier (kcal/mol) |
|---|---|
| CC(O)F.CCC(C)=O | 46.2 ± 0.6 |
| C=C(CC)OC(C)F.O | 68.2 ± 0.6 |
| C/C=C(\C)OC(C)F.O | 69.1 ± 0.6 |
| C=CF.CCC(C)(O)O | 77.6 ± 0.6 |
| CC.CC(=O)OC(C)F | 91.2 ± 2.1 |

* * *

**C=NC(=C)CON**

| product | barrier (kcal/mol) |
|---|---|
| C=NC(=C)C.N=O | 45.9 ± 0.6 |
| C=C1CONCN1 | 49.0 ± 0.5 |
| C=NC(=C)C=O.N | 62.0 ± 0.5 |
| C/N=C1/CC1ON | 63.6 ± 0.5 |